Calculated reaction energies (electronic energies, gas phase; products apart; closed-shell steps only)

reaction, reaction energy (kcal/mol)
C[C@]1(F)OC[C@]1(CO)ON -> C=C1OCC1(CO)ON.F | 22.2 ± 0.7
C[C@]1(F)OC[C@]1(CO)ON -> C=C(CO)ON.CC(=O)F | -3.8 ± 0.7
C[C@]1(F)OC[C@]1(CO)ON -> C=C(F)C(CO)(CO)ON | 2.9 ± 0.7
C[C@]1(F)OC[C@]1(CO)ON -> C=O.C[C@]1(F)OC[C@@H]1ON | 22.3 ± 0.7
C=C(C)C1(CC)CN=NC1=O -> C=C(C)C(=C)CC.N#N.[C-]#[O+] | -32.0 ± 0.8
C=C(C)C1(CC)CN=NC1=O -> CC[C@]12C=NN(C[C@H]1C)C2=O | 1.3 ± 0.8
C=C(C)C1(CC)CN=NC1=O -> C=C(C)C1(CC)C=NN=C1O | -2.4 ± 0.8
C=C[Si](C)(CC)C(N)=S -> C=C[Si](C)(CC)C(=N)S | 12.6 ± 0.6
C=C[Si](C)(CC)C(N)=S -> CC[Si@]1(C)SC(=N)[C@@H]1C | -16.8 ± 0.6
C=C[Si](C)(CC)C(N)=S -> CC[Si]1(C)CCSC1=N | -5.9 ± 0.6
[BH3-]/[NH+]=C\CN -> BNCCN | -31.1 ± 0.3
[BH3-]/[NH+]=C\CN -> BN=CCN.[H][H] | 8.5 ± 0.3
[BH3-]/[NH+]=C\CN -> [BH3-]N[C]C[NH3+] | 54.3 ± 0.3
[BH3-]/[NH+]=C\CN -> [BH2-]1NCC=[NH+]1.[H][H] | 3.5 ± 0.3